Calculated barriers (gas phase, electronic energies; relative to separate molecules; closed-shell steps only; machine-learned potential)

C=C(C)NC=N.FC1=C(N2OO2)C=CO1
→ C/C(CC1COC(F)=C1N1OO1)=N\C=N: barrier 160 ± 4 kJ/mol
→ C=C(C)N(C=N)C1COC(F)=C1N1OO1: barrier 283 ± 5 kJ/mol

C=C1ONC(Cl)(C=C=N)O1
→ C=C1ON=C(C=C=N)O1.Cl: barrier 72 ± 3 kJ/mol
→ C=C=O.[NH+]#C/C=C(\Cl)N[O-]: barrier 114 ± 3 kJ/mol
→ C=C=O.[NH+]#C/C=C(/Cl)N[O-]: barrier 123 ± 3 kJ/mol
→ C=C1ONC(=C=C=N)O1.Cl: barrier 146 ± 3 kJ/mol

CC#CO[C@H]1C=N[C@@H]1CC
→ CC#CO/C=C/N=C/CC: barrier 122 ± 3 kJ/mol
→ CC=C=O.CCC1=NC=C1: barrier 212 ± 3 kJ/mol
→ C#N.CC#CO/C=C/CC: barrier 221 ± 9 kJ/mol
→ C=C.CC#COC1C=NC1: barrier 267 ± 3 kJ/mol

C1=N[C@H]2CNNC[C@H]2O1
→ C=NNCC1C=NCO1: barrier 231 ± 3 kJ/mol
→ N=C[C@@H]1N=CO[C@@H]1CN: barrier 285 ± 9 kJ/mol
→ C=CC(CN=N)NC=O: barrier 296 ± 3 kJ/mol
→ C1=N[C@H]2[CH-]N[NH2+]C[C@H]2O1: barrier 304 ± 3 kJ/mol
→ N=COC1C=CNNC1: barrier 312 ± 3 kJ/mol
→ C1NN2C[C@H]3O[C@@H]2N[C@@H]13: barrier 339 ± 9 kJ/mol

CP/C(N)=C(\Cl)C(F)(F)F
→ CPC(=N)C(Cl)=C(F)F.F: barrier 169 ± 3 kJ/mol
→ C/P=C(\N)C(Cl)C(F)(F)F: barrier 222 ± 3 kJ/mol
→ C/P=C(/[NH3+])[C-](Cl)C(F)(F)F: barrier 225 ± 3 kJ/mol
→ CPC(=N)C(Cl)C(F)(F)F: barrier 233 ± 3 kJ/mol
→ C/P=C(\N)C(Cl)=C(F)F.F: barrier 259 ± 3 kJ/mol
→ C/P=C(/N)C(Cl)=C(F)F.F: barrier 287 ± 3 kJ/mol

C#CC(O)(O)O.C=CCNSC
→ C=C(C/C=C/NSC)C(O)(O)O: barrier 128 ± 4 kJ/mol
→ C=C(CNSC)C(=C)C(O)(O)O: barrier 266 ± 4 kJ/mol
→ CSNCCCC#CC(O)(O)O: barrier 360 ± 4 kJ/mol

CCN1CN(C)CC(C)(O)O1
→ C=NC.C=NCC.CC(=O)O: barrier 202 ± 9 kJ/mol
→ CCN(O)CN(C)CC(C)=O: barrier 212 ± 3 kJ/mol
→ C/C=N/CN(C)CC(C)(O)O: barrier 261 ± 3 kJ/mol
→ C/C=N\OC(C)(O)CN(C)C: barrier 296 ± 3 kJ/mol
→ CCN[C@H]1O[C@@](C)(O)CN1C: barrier 319 ± 3 kJ/mol

C#C[B-](S)([SiH2]F)C(C)=[OH+]
→ C#C.CC(=O)B(S)[SiH2]F: barrier 124 ± 3 kJ/mol
→ C#C[B-]1([SiH2]F)SC1(C)[OH2+]: barrier 160 ± 3 kJ/mol
→ C#C[B-]([SH2+])([SiH2]F)C(=C)O: barrier 179 ± 3 kJ/mol
→ C=C1[S+]2[B-]1([SiH2]F)C2(C)O: barrier 219 ± 3 kJ/mol